Lowest calculated barriers found (gas phase, electronic energies; products apart; closed-shell steps only)

# N#CCCC(=O)C(=O)CC1CO1

| product | barrier (kJ/mol) | reaction energy (kJ/mol) | kind |
|---|---|---|---|
| CC(=O)CC(=O)C(=O)CCC#N | 259 ± 9 | -123 ± 4 |  |
| N#CCCC(=O)C(=O)CCC=O | 268 ± 9 | -91 ± 4 |  |
| C=CC#N.O=CC(=O)CC1CO1 | 331 ± 4 | +132 ± 4 |  |
| N=C1C[C@H]1C(=O)C(=O)C[C@@H]1CO1 | 392 ± 4 | +154 ± 4 |  |